Lowest calculated barriers found (gas phase, electronic energies)

C#CC(=C)C(=C)OC
* C#CC1=C(OC)CC1, barrier 44.6 ± 0.4 kcal/mol, ΔE +7.7 ± 0.3 kcal/mol
* C=C1COC(=C)C1=C, barrier 68.8 ± 2.0 kcal/mol, ΔE -30.1 ± 0.3 kcal/mol